Loss of formic acid, calculated (gas phase, no zero-point energy; closed-shell steps only; machine-learned potential)

barrier in kcal/mol
- CCC(=O)SC#CN(O)C=O → CCC(=O)S[C]C#N.O=CO: 46.7 ± 0.8
- COC(C)N(O)C(=O)C=O → COC(C)N=C=O.O=CO: 64.4 ± 2.1
- O=C(O)C/C=C\CBr → C=C/C=C/Br.O=CO: 70.0 ± 0.6
- CO[P+](OC)(OC)OCO → CO[PH+](OC)OC.O=CO: 72.9 ± 0.7